Easiest reactions found, calculated (electronic energies, gas phase; relative to separate molecules; from a machine-learned potential, ±4 kJ/mol)

Reactant: CN(C)/C=C/S.Oc1ccccc1
Product: CN(C)[C@H](CS)[C@@H]1C=CC=CC1=O
Reaction energy: +11 kJ/mol
Barrier: 96 kJ/mol

Reactant: CN(C)/C=C/S.Oc1ccccc1
Product: CN(C)[C@H](C=S)[C@H]1C=CC=C(O)C1
Reaction energy: +59 kJ/mol
Barrier: 167 kJ/mol

Reactant: CN(C)/C=C/S.Oc1ccccc1
Product: CN(C)[C@H]1[C@@H]2C=C[C@@](O)(C=C2)[C@@H]1S
Reaction energy: +34 kJ/mol
Barrier: 186 kJ/mol